Isomers, calculated energies in kcal/mol (electronic energies, gas phase; best shapes found; from a machine-learned potential)

| isomer | energy |
|---|---|
| C=CC(C)N1C=CNC=C1 | 0.0 |
| C1=CN(C2CCC2)C=CN1 | 2.3 ± 0.7 |
| C1=NCC=[N+](C2CCC2)[CH-]1 | 13.8 ± 0.7 |

| isomer | energy |
|---|---|
| CC=C=CCC=O | 0.0 |
| C#CC(C)OC=C | 19.8 ± 0.3 |
| CC=C=CC1CO1 | 21.0 ± 0.3 |
| C#C[C-](C)/[O+]=C\C | 58.9 ± 0.3 |